Calculated start, saddle point and product (electronic energies, gas phase; machine-learned potential, ±0.02 eV)

C[C@H](F)[C@]1(N)CC=N1 → C=C/N=C(/N)C(C)F (ring opening)

Start (Å)
C -0.397 0.016 2.016
C 0.195 -0.766 0.869
F 1.462 -1.210 1.252
C 0.360 0.039 -0.404
N 1.252 1.135 -0.190
C -0.980 0.388 -1.111
C -0.435 -0.574 -2.125
N 0.693 -0.865 -1.578
H -0.459 -0.620 2.896
H 0.223 0.881 2.235
H -1.398 0.361 1.764
H -0.393 -1.656 0.643
H 2.141 0.782 0.144
H 1.426 1.618 -1.062
H -1.053 1.427 -1.429
H -1.897 0.099 -0.600
H -0.814 -0.966 -3.063

Saddle point (Å), 1.06 eV above the start
C -0.278 -0.016 1.924
C 0.292 -0.755 0.736
F 1.518 -1.309 1.157
C 0.596 0.091 -0.474
N 1.455 1.131 -0.255
C -1.367 0.316 -1.092
C -0.672 -0.572 -1.964
N 0.618 -0.501 -1.737
H -0.348 -0.698 2.768
H 0.362 0.818 2.208
H -1.266 0.369 1.688
H -0.338 -1.585 0.427
H 1.969 1.139 0.610
H 1.985 1.410 -1.063
H -1.121 1.364 -1.201
H -2.389 0.130 -0.767
H -1.088 -1.245 -2.707

Product (Å), -0.52 eV from the start
C -0.117 0.296 1.833
C 0.467 -0.622 0.786
F 1.603 -1.233 1.333
C 0.904 0.101 -0.472
N 2.097 0.765 -0.344
C -2.154 0.087 -1.171
C -1.025 -0.403 -1.691
N 0.247 0.163 -1.563
H -0.301 -0.268 2.744
H 0.573 1.110 2.048
H -1.057 0.711 1.478
H -0.227 -1.416 0.521
H 2.760 0.351 0.288
H 2.478 1.097 -1.214
H -2.154 0.980 -0.561
H -3.102 -0.377 -1.396
H -1.065 -1.254 -2.362

Bond lengths, start to saddle to product (Å; atoms in order): C4–C6 1.55, 2.07, 3.14


NCC1(N)CC1 → C=CC(N)CN

Start (Å)
N 1.678 0.627 -1.165
C 1.250 -0.032 0.070
C -0.239 -0.247 0.037
N -0.652 -1.005 -1.122
C -0.938 -0.493 1.332
C -1.124 0.823 0.608
H 1.613 -0.037 -1.925
H 2.649 0.896 -1.101
H 1.502 0.613 0.913
H 1.737 -1.001 0.228
H -1.498 -1.524 -0.938
H -0.840 -0.381 -1.896
H -1.766 -1.187 1.333
H -0.347 -0.497 2.237
H -2.074 0.991 0.123
H -0.656 1.703 1.022

Saddle point (Å), 2.87 eV above the start
N 0.745 0.882 -1.581
C 1.139 -0.033 -0.495
C -0.049 -0.708 0.085
N -0.502 -1.922 -0.409
C -0.845 -0.051 1.126
C -0.932 1.350 1.356
H 0.367 0.353 -2.356
H 1.557 1.374 -1.932
H 1.603 0.576 0.285
H 1.872 -0.785 -0.815
H -1.458 -1.950 -0.729
H 0.128 -2.409 -1.024
H -1.667 -0.668 1.491
H 0.064 -0.500 1.706
H -0.347 2.042 0.770
H -1.382 1.695 2.274

Product (Å), -0.12 eV from the start
N 0.551 0.763 -1.464
C 1.154 0.052 -0.339
C 0.133 -0.797 0.418
N -0.581 -1.766 -0.416
C -0.891 -0.024 1.203
C -1.013 1.300 1.264
H 0.295 0.107 -2.191
H 1.224 1.393 -1.877
H 1.579 0.789 0.344
H 1.973 -0.612 -0.644
H -1.163 -1.281 -1.089
H 0.066 -2.352 -0.927
H -1.581 -0.649 1.758
H 0.706 -1.387 1.142
H -0.377 1.961 0.694
H -1.779 1.751 1.877

Bond lengths, start to saddle to product (Å; atoms in order): C3–C6 1.50, 2.58, 2.53; C5–H14 1.08, 1.17, 2.10; C3–H14 2.22, 1.64, 1.09